Calculated reactions, lowest barriers found (gas phase, electronic energies; relative to separate molecules; from a machine-learned potential, ±4 kJ/mol)

Reactions of CCC(=N)SN.N#CCC(N)=S
  C/C=C(\NC(=N)CC(N)=S)SN   barrier 178 kJ/mol; reaction energy -24 kJ/mol
  CCC(NSC(=N)CC#N)SN   barrier 226 kJ/mol; reaction energy 33 kJ/mol